Calculated reaction energies (gas phase, electronic energies; relative to separate molecules; products apart, ions in contact; closed-shell steps only; from a machine-learned potential)

C=C(CC)/C(C)=N/OC

| product | reaction energy (kJ/mol) | kind |
|---|---|---|
| C/C=C1/CC1(C)NOC | 141 ± 3 |  |

C/C=C\NOC

| product | reaction energy (kJ/mol) | kind |
|---|---|---|
| C=O.CCC=N | -112 ± 2 | loss of formaldehyde |

C=C1[C@H](C)NSN1[C@](C)(O)S

| product | reaction energy (kJ/mol) | kind |
|---|---|---|
| CC1=[N+]([C@](C)(O)[S-])SN[C@H]1C | 24 ± 3 | [1,5] hydrogen shift |
| CC(O)=S.CC1=NSNC1C | -45 ± 3 |  |
| C=C1C(C)NSN1C(C)=S.O | -12 ± 3 | loss of water |

C=C=C(C)C1=C[C@H](C)[C@@H](C)O1

| product | reaction energy (kJ/mol) | kind |
|---|---|---|
| C=C=C(C)C(=O)CC(C)C=C | 10 ± 2 |  |

F[C@H]1C[C@@H]2CC[C@H]1[C@@H]2Cl

| product | reaction energy (kJ/mol) | kind |
|---|---|---|
| Cl[C@H]1[C@H]2C=C[C@@H]1CC2.F | 77 ± 3 | loss of hydrogen fluoride |
| CC[C@@H]1[C@@H](F)C=C[C@H]1Cl | 43 ± 3 |  |
| C[C@H](F)[C@H]1CC=C[C@H]1Cl | 35 ± 3 |  |

CC1(S)C(N)=C1O

| product | reaction energy (kJ/mol) | kind |
|---|---|---|
| C/C(S)=C(/O)[C]N | -39 ± 2 | ring opening |
| CC1=C(O)C1=N.S | 45 ± 2 | loss of hydrogen sulfide |
| C/C(S)=C(\N)C=O | -190 ± 2 |  |
| CC1(S)C(=N)C1=O.[H][H] | 118 ± 2 | loss of hydrogen |
| C.NC1=C(S)C1=O | -34 ± 2 | loss of methane |

C#C[C@H]1C=C([C@@H](N)S)C1

| product | reaction energy (kJ/mol) | kind |
|---|---|---|
| C#C[C@H]1C=C([C@@H]([NH3+])[S-])C1 | 92 ± 3 | [1,3] hydrogen shift |
| C#C/C=C/C(=C)C(N)S | -40 ± 3 | ring opening |
| C#CC1C=C(C=N)C1.S | 62 ± 3 | loss of hydrogen sulfide |
| C#C[C@@H]1C[C@@]2(C1)S[C@@H]2N | -38 ± 3 |  |
| C=C1[C@@H]2C/C(=C(\N)S)[C@H]12 | -3 ± 3 |  |
| C#CC1C=CC1.NC=S | 44 ± 3 |  |

O=C=C(Br)OP.PN=C=CS

| product | reaction energy (kJ/mol) | kind |
|---|---|---|
| O=C/C(Br)=[O+]/P.PN=C=C[S-] | -8 ± 4 | hydrogen transfer between molecules |

CC(C)=C(F)C[SiH3]

| product | reaction energy (kJ/mol) | kind |
|---|---|---|
| C=C=C(C)C.F[SiH3] | -19 ± 2 |  |
| C=C(F)C(C)(C)[SiH3] | 16 ± 2 | [1,3] shift of a group |
| CC(C)C1(F)C[SiH2]1 | 69 ± 2 |  |
| CC(C)=C=C[SiH3].F | 101 ± 2 | loss of hydrogen fluoride |

CC1CC=C1Br.CCC1[SH+][BH-]1C

| product | reaction energy (kJ/mol) | kind |
|---|---|---|
| CC1C=CC1.CCC(S)B(C)Br | -122 ± 4 |  |
| CCC1[BH-](C)[S+]1C1CC(C)C1Br | -120 ± 4 | addition |

COC[C@H](OC)[C@@H](N)OC

| product | reaction energy (kJ/mol) | kind |
|---|---|---|
| CO.COCC(C=N)OC | 77 ± 3 | loss of methanol |
| COC[C-](OC)C([NH3+])OC | 286 ± 3 | [1,3] hydrogen shift |
| C=O.COCC(C=N)OC.[H][H] | 199 ± 3 |  |
| C.CO[C@H](N)[C@@H](C=O)OC | -1 ± 3 | loss of methane |
| C.COCC(=O)C(N)OC | -6 ± 3 | loss of methane |
| CO.CO[C@H]1CCO[C@@H]1N | -14 ± 3 | loss of methanol |

O=C=C(O)C(O)OCCO

| product | reaction energy (kJ/mol) | kind |
|---|---|---|
| O=C=C(O)C=O.OCCO | 22 ± 2 |  |
| O=C/C(O)=C\O.O=CCO | -22 ± 2 |  |
| O=C1O[C@H](OCCO)[C@H]1O | -86 ± 2 |  |
| O=C=CO.O=COCCO | 28 ± 2 |  |